Isomers by computed energy, kcal/mol (gas phase, electronic energies; best shapes found; ±0.6 kcal/mol)

CCOC(=O)NC(C)=N  0
CCOC(C)(N)N=C=O  13
CCOC1(C)NC(=O)N1  16